Lowest calculated barriers found (electronic energies, gas phase; products apart; closed-shell steps only; machine-learned potential)

C=C1CNC(C)(CBr)N1
1. C=C(N)C/N=C(/C)CBr; barrier 59.8 ± 0.6 kcal/mol   ΔE = 9.7 ± 0.6 kcal/mol
2. C=C1C[NH2+]C(C)(CBr)[N-]1; barrier 61.6 ± 0.6 kcal/mol   ΔE = 35.8 ± 0.6 kcal/mol  (hydrogen shift)
3. C=C(CBr)NCC(C)=N; barrier 61.7 ± 0.8 kcal/mol   ΔE = 8.3 ± 0.6 kcal/mol
4. CC(=N)C/N=C(/C)CBr; barrier 62.0 ± 0.6 kcal/mol   ΔE = 6.0 ± 0.6 kcal/mol
5. C=C1CN=C(C)N1.CBr; barrier 67.5 ± 0.7 kcal/mol   ΔE = 8.8 ± 0.6 kcal/mol  (loss of bromomethane)
6. C=C1CNC(C)=N1.CBr; barrier 68.5 ± 0.6 kcal/mol   ΔE = 9.2 ± 0.6 kcal/mol  (loss of bromomethane)
7. CC1=NC(C)(CBr)NC1; barrier 74.0 ± 0.6 kcal/mol   ΔE = -8.9 ± 0.6 kcal/mol

C/C(O)=C(\O)O/C(Cl)=C\N
1. CC(O)=C=O.NCC(=O)Cl; barrier 41.1 ± 0.7 kcal/mol   ΔE = 5.1 ± 0.7 kcal/mol
2. CC(O)=C=O.N/C=C(\O)Cl; barrier 56.0 ± 0.7 kcal/mol   ΔE = 21.9 ± 0.7 kcal/mol
3. C=C(O)[C@]1(O)O[C@]1(Cl)CN; barrier 64.0 ± 0.7 kcal/mol   ΔE = -0.8 ± 0.7 kcal/mol

C=CC(N(C)CN)N(C)SN
1. C/C=C/N(C)SN.C=NCN; barrier 44.6 ± 0.8 kcal/mol   ΔE = 9.2 ± 0.8 kcal/mol
2. C/C=C/N(C)CN.C=NSN; barrier 51.3 ± 0.8 kcal/mol   ΔE = 9.8 ± 0.8 kcal/mol
3. C=CC(NC)N(C)CN.N=S; barrier 52.2 ± 0.8 kcal/mol   ΔE = 36.8 ± 0.8 kcal/mol
4. C=CC(NC)N(C)SN.C=N; barrier 55.9 ± 0.8 kcal/mol   ΔE = 18.0 ± 0.8 kcal/mol

CCOP1CCSC1
1. C1=PCCS1.CCO; barrier 61.1 ± 0.6 kcal/mol   ΔE = 31.2 ± 0.6 kcal/mol  (loss of ethanol)
2. C1=PCSC1.CCO; barrier 61.9 ± 0.6 kcal/mol   ΔE = 36.0 ± 0.6 kcal/mol  (loss of ethanol)
3. C=C.OP1CCSC1; barrier 66.5 ± 0.6 kcal/mol   ΔE = 15.9 ± 0.6 kcal/mol  (loss of ethylene)
4. C=CP(CS)OCC; barrier 69.9 ± 0.6 kcal/mol   ΔE = 21.8 ± 0.6 kcal/mol
5. C1CSCP1.CC=O; barrier 81.9 ± 0.6 kcal/mol   ΔE = 25.5 ± 0.6 kcal/mol  (loss of acetaldehyde)
6. CCO/P=C/CSC; barrier 91.4 ± 0.6 kcal/mol   ΔE = 22.7 ± 0.6 kcal/mol

C=C/C(C=N)=C(/C)C(C)N
1. C/C=C(C=N)\C(C)=C(/C)N; barrier 33.7 ± 0.7 kcal/mol   ΔE = -12.5 ± 0.7 kcal/mol  ([1,5] hydrogen shift)
2. C[C@H]1C(C=N)=CCN[C@H]1C; barrier 53.2 ± 0.8 kcal/mol   ΔE = -15.9 ± 0.7 kcal/mol
3. C=C[C@]1(C=N)C[C@@H]1[C@H](C)N; barrier 64.9 ± 2.1 kcal/mol   ΔE = 6.5 ± 0.7 kcal/mol
4. C=C=C(C=N)/C(C)=C\C.N; barrier 70.1 ± 0.8 kcal/mol   ΔE = 22.3 ± 0.7 kcal/mol  (loss of ammonia)

CC1=C[C@H](C)[C@@H](O)S1
1. CC(=S)CC(C)C=O; barrier 45.0 ± 0.6 kcal/mol   ΔE = 9.1 ± 0.6 kcal/mol
2. C/C(S)=C/C(C)C=O; barrier 48.0 ± 0.6 kcal/mol   ΔE = 11.5 ± 0.6 kcal/mol
3. Cc1csc(C)c1.O; barrier 62.2 ± 0.6 kcal/mol   ΔE = -5.2 ± 0.6 kcal/mol  (loss of water)
4. CC(=S)/C=C\C(C)O; barrier 71.1 ± 0.6 kcal/mol   ΔE = 19.3 ± 0.6 kcal/mol